Isomers by computed energy, kJ/mol (electronic energies, gas phase; best shapes found; ±2 kJ/mol)

CC(CN)S(C)(=O)=O  0
C=S(=O)(O)C(C)CN  175
CC(CN)=S(C)(=O)O  200

CO/C=C(/C)BS  0
COC1CB(S)C1  9
CO/C=C\CBS  22
COC/C=C/BS  22
CO[C@H]1C[C@@H]1BS  44